Easiest reactions found, calculated (gas phase, no zero-point energy; reactants and products apart; closed-shell steps only)

Reactant: CO[C@@H](NC=O)[C@@H](Br)/N=C/N
Product: CO[C@@H](NC=O)[C@@H](Br)NC=N
Barrier: 202 ± 3 kJ/mol
Reaction energy: -2 ± 3 kJ/mol

Reactant: CO[C@@H](NC=O)[C@@H](Br)/N=C/N
Product: CO.N/C=N/C(Br)/C=N/C=O
Barrier: 235 ± 3 kJ/mol
Reaction energy: 123 ± 3 kJ/mol

---

Reactant: C=C/N=C/CO.NCCCNBr
Product: NCCCN(Br)CC/N=C/CO
Barrier: 327 ± 4 kJ/mol
Reaction energy: -57 ± 4 kJ/mol

Reactant: C=C/N=C/CO.NCCCNBr
Product: C[C@@H](/N=C/CO)[C@H](CN)CNBr
Barrier: 389 ± 4 kJ/mol
Reaction energy: -76 ± 4 kJ/mol

Reactant: C=C/N=C/CO.NCCCNBr
Product: C[C@@H](/N=C/CO)[C@@H](N)CCNBr
Barrier: 391 ± 4 kJ/mol
Reaction energy: -97 ± 4 kJ/mol

---

Reactant: CC#C/C=N\Br.CN=C=CBr
Product: CC1=C(/C=N\Br)N(C)[C]C1Br
Barrier: 81 ± 3 kJ/mol
Reaction energy: -126 ± 3 kJ/mol

Reactant: CC#C/C=N\Br.CN=C=CBr
Product: C/N=C1C(C)=C(/C=N\Br)C/1Br
Barrier: 96 ± 3 kJ/mol
Reaction energy: -202 ± 3 kJ/mol

---

Reactant: C=C(CCC)C(C)Cl
Product: C=CC(=C)CCC.Cl
Barrier: 217 ± 2 kJ/mol
Reaction energy: 72 ± 2 kJ/mol

Reactant: C=C(CCC)C(C)Cl
Product: C=C.C=C(C)C(C)Cl
Barrier: 240 ± 2 kJ/mol
Reaction energy: 105 ± 2 kJ/mol

Reactant: C=C(CCC)C(C)Cl
Product: CCC[C@@]1(C)C[C@@H]1Cl
Barrier: 334 ± 2 kJ/mol
Reaction energy: 35 ± 2 kJ/mol

Reactant: C=C(CCC)C(C)Cl
Product: CC[C@@H]1C[C@@H]1[C@H](C)Cl
Barrier: 337 ± 9 kJ/mol
Reaction energy: 26 ± 2 kJ/mol

---

Reactant: C[C@@H](CN)[C@@]1(N)N[C@H]1O
Product: CC(CN)C(N)(N)C=O
Barrier: 178 ± 3 kJ/mol
Reaction energy: -65 ± 3 kJ/mol

Reactant: C[C@@H](CN)[C@@]1(N)N[C@H]1O
Product: C[C@@H](CN)C(=N)[C@@H](N)O
Barrier: 258 ± 3 kJ/mol
Reaction energy: -72 ± 3 kJ/mol

Reactant: C[C@@H](CN)[C@@]1(N)N[C@H]1O
Product: C/C(CN)=C1/NC1O.N
Barrier: 337 ± 3 kJ/mol
Reaction energy: 120 ± 3 kJ/mol

---

Reactant: CC(F)=C=C(CO)CBr
Product: C=O.CC(F)C#CCBr
Barrier: 201 ± 3 kJ/mol
Reaction energy: 91 ± 3 kJ/mol

Reactant: CC(F)=C=C(CO)CBr
Product: CC#C/C(=C/Br)CO.F
Barrier: 270 ± 3 kJ/mol
Reaction energy: 42 ± 3 kJ/mol

Reactant: CC(F)=C=C(CO)CBr
Product: C=C=C=C(CO)CBr.F
Barrier: 288 ± 3 kJ/mol
Reaction energy: 81 ± 3 kJ/mol

Reactant: CC(F)=C=C(CO)CBr
Product: CC1(F)C=C(CBr)CO1
Barrier: 325 ± 3 kJ/mol
Reaction energy: -147 ± 3 kJ/mol

Reactant: CC(F)=C=C(CO)CBr
Product: CC(F)C1=C(CBr)CO1
Barrier: 350 ± 3 kJ/mol
Reaction energy: -12 ± 3 kJ/mol

---

Reactant: C=C(O)C1=C2C[C@@H]2[C@H]1C
Product: C=C(O)C1=C=CCC1C
Barrier: 116 ± 2 kJ/mol
Reaction energy: -62 ± 9 kJ/mol

---

Reactant: CN[C@@H](SC)[C@@H](C)CN
Product: C/N=C/C(C)CN.CS
Barrier: 171 ± 3 kJ/mol
Reaction energy: 65 ± 3 kJ/mol

Reactant: CN[C@@H](SC)[C@@H](C)CN
Product: C[C@@H](CN)[C@H]([S-])[NH+](C)C
Barrier: 287 ± 3 kJ/mol
Reaction energy: 76 ± 3 kJ/mol

Reactant: CN[C@@H](SC)[C@@H](C)CN
Product: C/N=C\SC.CCCN
Barrier: 464 ± 3 kJ/mol
Reaction energy: 62 ± 3 kJ/mol

---

Reactant: CCCC(=O)Cl.FC1=CSCN1
Product: CCC[C@@](O)(Cl)[C@H]1SCN=C1F
Barrier: 128 ± 4 kJ/mol
Reaction energy: -97 ± 4 kJ/mol

Reactant: CCCC(=O)Cl.FC1=CSCN1
Product: CCC[C@@H](Cl)O[C@@H]1SCN=C1F
Barrier: 181 ± 4 kJ/mol
Reaction energy: -48 ± 4 kJ/mol

Reactant: CCCC(=O)Cl.FC1=CSCN1
Product: O[C@@]1(Cl)CCC[C@H]2SCN[C@]21F
Barrier: 252 ± 4 kJ/mol
Reaction energy: -152 ± 4 kJ/mol

---

Reactant: CC(=S)CF.O=C=C(F)CS
Product: C/C(=C\F)SC(=O)C(F)CS
Barrier: 65 ± 3 kJ/mol
Reaction energy: -194 ± 3 kJ/mol

Reactant: CC(=S)CF.O=C=C(F)CS
Product: C=C(CF)SC(F)(C=O)CS
Barrier: 142 ± 3 kJ/mol
Reaction energy: -133 ± 3 kJ/mol

Reactant: CC(=S)CF.O=C=C(F)CS
Product: C/C(=C\F)SC(F)(C=O)CS
Barrier: 153 ± 3 kJ/mol
Reaction energy: -140 ± 3 kJ/mol

---

Reactant: C/[S+]=C\C1CC1
Product: C=CC/C=[S+]\C
Barrier: 141 ± 2 kJ/mol
Reaction energy: 20 ± 2 kJ/mol

Reactant: C/[S+]=C\C1CC1
Product: C[S+]=C1CCC1
Barrier: 187 ± 2 kJ/mol
Reaction energy: 0 ± 2 kJ/mol

Reactant: C/[S+]=C\C1CC1
Product: C/C=C/C=[S+]\C
Barrier: 191 ± 9 kJ/mol
Reaction energy: -47 ± 2 kJ/mol

Reactant: C/[S+]=C\C1CC1
Product: C=CC1C[S+]1C
Barrier: 273 ± 2 kJ/mol
Reaction energy: 1 ± 2 kJ/mol

---

Reactant: C[C@@H]1C=C=CN[Si@H]1O
Product: C[C@@H]1C=CC=[NH+][Si@H]1[O-]
Barrier: 218 ± 3 kJ/mol
Reaction energy: -45 ± 2 kJ/mol

Reactant: C[C@@H]1C=C=CN[Si@H]1O
Product: C#CCN[SiH](O)C=C
Barrier: 236 ± 2 kJ/mol
Reaction energy: 27 ± 2 kJ/mol

Reactant: C[C@@H]1C=C=CN[Si@H]1O
Product: CC1CC2=C[NH+]2[SiH]1[O-]
Barrier: 276 ± 9 kJ/mol
Reaction energy: 197 ± 3 kJ/mol

Reactant: C[C@@H]1C=C=CN[Si@H]1O
Product: C[C@@H]1C=CC=N[Si@H]1O
Barrier: 311 ± 2 kJ/mol
Reaction energy: -130 ± 2 kJ/mol